Computed barriers for different R in [R]C1=CC(=O)C=CC1=O with bromide (gas phase, electronic energies; relative to the pair in contact; closed-shell steps only; lowest routes found)

R = ethynyl: C#CC1=CC(=O)C=CC1=O.[Br-] → C#C/C(C=C=O)=C([O-])/C=C\Br

barrier, reaction energy (kJ/mol)
- difluoromethyl  307 ± 9  225 ± 4
- H  328 ± 3  259 ± 3
- trifluoromethoxy  297 ± 10  228 ± 4
- ethynyl  300 ± 9  217 ± 3
- phenoxy  324 ± 6  254 ± 5